Calculated reactions, lowest barriers found (electronic energies, gas phase; reactants and products apart; closed-shell steps only)

reaction, barrier, reaction energy (kJ/mol)
CC1=C([C]N)C1(C)N -> C/C(N)=C(\C)C#CN | 21 ± 2 | -192 ± 2
CC1=C([C]N)C1(C)N -> C[C@@H]1C(=C=N)[C@@]1(C)N | 190 ± 3 | -136 ± 2
CCOC(=O)OC(C)(C)C=N -> C=C(C)C=N.CCOC(=O)O | 190 ± 3 | +52 ± 3
CCOC(=O)OC(C)(C)C=N -> C=C.CC(C)(C=N)OC(=O)O | 225 ± 3 | +79 ± 3
CCOC(=O)OC(C)(C)C=N -> CC(C)=C=N.CCOC(=O)O | 248 ± 3 | +92 ± 3
CCOC(=O)OC(C)(C)C=N -> CCOC(=O)ONC=C(C)C | 263 ± 3 | +163 ± 3
CCOC(=O)OC(C)(C)C=N -> CCOC1(O)N=CC(C)(C)O1 | 276 ± 3 | +31 ± 3
CCOC(=O)OC(C)(C)C=N -> C#N.CCOC(=O)OC(C)C | 431 ± 9 | +34 ± 3
CCOC(=O)OC(C)(C)C=N -> CCOC1ON=CC(C)(C)O1 | 458 ± 9 | +208 ± 3
FC1=NCCC(C2CCC2)=N1 -> FC1=NC(C2CCC2)CC=N1 | 187 ± 3 | +17 ± 3
FC1=NCCC(C2CCC2)=N1 -> FC1=NC(C2CCC2)=CCN1 | 218 ± 3 | 0 ± 3
C=C(C#COC)OC(C)O -> CC=O.COC#CC(C)=O | 131 ± 2 | -1 ± 2
C=C(C#COC)OC(C)O -> C=C=C=COC.CC(=O)O | 188 ± 2 | -52 ± 2
C=C(C#COC)OC(C)O -> C=C(O)C#COC.CC=O | 195 ± 2 | +50 ± 2
C=C(C#COC)OC(C)O -> CO[C@@H]1O[C@@H](C)OC2=C1C2 | 270 ± 3 | +50 ± 2
C=C(C#COC)OC(C)O -> C=COC(=C)C#COC.O | 294 ± 2 | +90 ± 2
CC(=N)/N=C\C(Br)=C=C(F)Cl -> CC1=NC=C(Br)/C(=C(/F)Cl)N1 | 153 ± 3 | -179 ± 3
C=C(CCl)C/C(C)=C(\C)Cl -> C=C=C(C)CC(=C)CCl.Cl | 286 ± 3 | +135 ± 3
C=C(CCl)C/C(C)=C(\C)Cl -> C#CCCl.C=C(C)C(C)Cl | 314 ± 3 | +177 ± 3
C=C(CCl)C/C(C)=C(\C)Cl -> CC(Cl)=C1CC(C)(CCl)C1 | 407 ± 3 | +7 ± 3
C=C(CCl)C/C(C)=C(\C)Cl -> C=C1C[C@@H](C)[C@](C)(Cl)[C@H]1Cl | 432 ± 9 | -67 ± 3
[BH3-][O+]1CC1CN=C=S -> BOCCCN=C=S | 173 ± 3 | -258 ± 2
[BH3-][O+]1CC1CN=C=S -> BOC(C)CN=C=S | 175 ± 2 | -274 ± 2
COBC(=O)F.OC1=NC1=S -> CO[BH-](C#[O+])SC1=NC1=O.F | -43 ± 3 | -50 ± 3
COBC(=O)F.OC1=NC1=S -> CO[BH-](OC1=NC1=S)C(=[OH+])F | 9 ± 4 | -16 ± 4
COBC(=O)F.OC1=NC1=S -> COB(OC1=NC1=S)C(=O)F.[H][H] | 134 ± 3 | -75 ± 3
CC=C=C(N)NCC -> C/C=C/C(N)=N/CC | 154 ± 2 | -109 ± 2
CC=C=C(N)NCC -> C/C=C\C(=N)NCC | 187 ± 2 | -104 ± 2
CC=C=C(N)NCC -> CC=C=C([NH-])[NH2+]CC | 216 ± 2 | +156 ± 2
CC=C=C(N)NCC -> CC=C=C([NH3+])[N-]CC | 221 ± 2 | +172 ± 2
CC=C=C(N)NCC -> C.C#CC(=N)NCC | 302 ± 2 | +42 ± 2
CC=C=C(N)NCC -> C.C=NC(N)=C=CC | 442 ± 2 | +81 ± 2
C/C(=N/[C@@H](N)OBr)[C@H](N)F -> C/C(C=N)=N/C(N)OBr.F | 159 ± 3 | +69 ± 3
C/C(=N/[C@@H](N)OBr)[C@H](N)F -> CC(/N=C\OBr)=C(/N)F.N | 224 ± 3 | +63 ± 3
C/C(=N/[C@@H](N)OBr)[C@H](N)F -> C=C(N[C@@H](N)OBr)[C@H](N)F | 294 ± 3 | +5 ± 3
O=C1CC12CCN2O -> CC(=C=O)CCN=O | 149 ± 2 | -101 ± 2
O=C1CC12CCN2O -> O=C(O)CC1=NCC1 | 159 ± 2 | -351 ± 2
O=C1CC12CCN2O -> O=NCCC1=C(O)C1 | 159 ± 2 | +55 ± 2
O=C1CC12CCN2O -> CC12CCN1OC2=O | 242 ± 2 | -177 ± 2
O=C1CC12CCN2O -> CCC1(N=O)CC1=O | 393 ± 3 | -36 ± 2
CC[C@@]12N[C@@H]1C[C@@H]2C -> CCC1=[NH+][CH-]CC1C | 185 ± 9 | +15 ± 2
CC[C@@]12N[C@@H]1C[C@@H]2C -> CC[C@H]1N=CC[C@@H]1C | 265 ± 2 | -143 ± 2
CC[C@@]12N[C@@H]1C[C@@H]2C -> C/C=C1\[C@H](N)C[C@@H]1C | 312 ± 2 | -46 ± 2
CC[C@@]12N[C@@H]1C[C@@H]2C -> C/C=C1\NC1CCC | 438 ± 2 | +20 ± 2